Reactions found by calculation (gas phase, electronic energies; reactants and products apart)

reactant: ClC1(Cl)OC1[OH:3].ClC1C[SiH2:1][CH2:2]1
product: Cl[C@@H](C[SiH2:1][O:3][C@@H]1OC1(Cl)Cl)[CH3:2]
bonds: broken Si1-C2, O3-H4; formed Si1-O3, C2-H4
barrier: 1.46 ± 0.03 eV
reaction energy: -2.04 ± 0.03 eV

reactant: CC(C)(C)[C:1](C)([F:2])[PH2:3]
product: CC(C)(C)[C:1](C)=[PH:3].[FH:2]
bonds: broken C1-F2, P3-H4; formed F2-H4
barrier: 2.15 ± 0.02 eV
reaction energy: 0.48 ± 0.02 eV

reactant: CC(C)(C)[C:1](P)([CH3:2])[F:3]
product: CC(C)(C)[C:1](P)=[CH2:2].[FH:3]
bonds: broken C1-F3, C2-H4; formed F3-H4
barrier: 2.45 ± 0.02 eV
reaction energy: 0.61 ± 0.02 eV

reactant: C[C:1](C)(C)[C:2](C)(F)[PH2:3]
product: C[C:2](F)=[PH:3].C[CH:1](C)C
bonds: broken C1-C2, P3-H4; formed C1-H4
barrier: 3.69 ± 0.03 eV
reaction energy: 0.95 ± 0.02 eV

reactant: CC(C)(C)[C:1](F)([CH3:2])[PH2:3]
product: CC(C)(C)[C:1](F)=[PH:3].[CH4:2]
bonds: broken C1-C2, P3-H4; formed C2-H4
barrier: 3.92 ± 0.09 eV
reaction energy: 0.78 ± 0.02 eV